Substituent effects on [R]COC(C)=O with formic acid (addition), computed (electronic energies, gas phase; relative to separate molecules; lowest routes found; ±1.8 kJ/mol)

R = benzyl: CC(=O)OCCc1ccccc1.O=CO → CC(O)(OC=O)OCCc1ccccc1

barrier, kJ/mol
CC(=O)OCC1CC1.O=CO → CC(O)(OC=O)OCC1CC1: 53
COC(C)=O.O=CO → COC(C)(O)OC=O: 54
CC(=O)OCCc1ccccc1.O=CO → CC(O)(OC=O)OCCc1ccccc1: 65
CC(=O)OCC(=O)O.O=CO → CC(O)(OC=O)OCC(=O)O: 67
COCOC(C)=O.O=CO → COCOC(C)(O)OC=O: 69